Addition: 6 computed examples (gas phase, no zero-point energy; relative to separate molecules; closed-shell steps only; ±0.7 kcal/mol)

reaction energy in kcal/mol
C=CC(=O)OC.CO>>CO/C(O)=C/CCO  -2
COC(=O)/C=C\N.CS>>COC(O)(/C=C\N)CS  +11
C1=CCC=C1.COC(=O)/C=C\Br>>COC(=O)CC(Br)C1C=CC=C1  -30
COC(=O)/C=C\S.c1ccoc1>>COC(=O)/C=C\SC1C=COC1  -4
COC(=O)/C=C/[Si](C)(C)C.[SiH4]>>CO/C(=C/C[Si](C)(C)C)O[SiH3]  -27
C=CC(=O)OC.P>>COC(=O)CCP  -25